Lowest calculated barriers found (gas phase, no zero-point energy; products apart; machine-learned potential, ±0.02 eV)

reaction, reaction energy, barrier (eV)
C=C1C(C)=NC1N >> C=C=C(C)/N=C/N  0.12  1.30
C=C1C(C)=NC1N >> C=C=C(C)/N=C\N  0.17  2.14
C=C1C(C)=NC1N >> C=C=CN.CC#N  0.61  2.71
C=C1C(C)=NC1N >> C=C(C=N)C(C)=N  -0.47  2.86
C=C1C(C)=NC1N >> C=C1C=NC1=C.N  1.12  3.20